Loss of isocyanic acid, calculated barrier and reaction energy (gas phase, electronic energies; products apart; closed-shell steps only; from a machine-learned potential, ±3 kJ/mol)

(barrier, reaction energy; kJ/mol)
CC(C)C(O)N(C)OC#N>>C/N=C(\O)C(C)C.N=C=O  80  -223
C=C(C)OC(C)SC(N)=O>>C=C(C)OC(C)S.N=C=O  231  78
CC(C)(C)C(=N)O>>CC(C)C.N=C=O  357  24
CSN/C(CC(N)=O)=N\CF>>CSN/C(C)=N\CF.N=C=O  367  84
CCC(C(=N)O)C(N)=O>>CCCC(N)=O.N=C=O  367  21
CC(C)C(O)N(C)OC#N>>C=NC(O)C(C)C.N=C=O  81  -175